Lowest calculated barriers found (electronic energies, gas phase; products apart; closed-shell steps only)

Start: CCC/C(=C\N)OC

| product | reaction energy (kcal/mol) | barrier (kcal/mol) | kind |
|---|---|---|---|
| C=C.C=C(CN)OC | 25.6 ± 0.6 | 63.0 ± 0.6 | loss of ethylene |
| CCCC#CN.CO | 32.6 ± 0.6 | 75.7 ± 0.6 | loss of methanol |
| COC1(CN)CCC1 | 5.6 ± 0.6 | 107.1 ± 0.6 |  |

Start: C=CC(=C)C(C)CC=O

| product | reaction energy (kcal/mol) | barrier (kcal/mol) | kind |
|---|---|---|---|
| CC(CC=O)C1=CCC1 | 8.6 ± 0.4 | 47.9 ± 0.5 | ring closure (ring of 4) |
| C[C@H]1C[C@H]2CC1=CCO2 | 17.3 ± 0.4 | 48.0 ± 0.4 |  |
| C=C1[C@@H](C)C=CO[C@H]1C | -4.5 ± 0.4 | 51.2 ± 0.4 |  |
| C=C[C@]1(C)C(=O)C[C@@H]1C | -1.4 ± 0.4 | 53.9 ± 2.0 |  |
| C[C@H]1C[C@@H]2CC=C1CO2 | 34.7 ± 0.4 | 57.7 ± 0.4 |  |
| C=CC(=C)[C@]1(C)C[C@@H]1O | 16.1 ± 0.4 | 74.8 ± 2.0 |  |

Start: C=C(C)C(=C)C(CC)SC

| product | reaction energy (kcal/mol) | barrier (kcal/mol) | kind |
|---|---|---|---|
| C=C(C)/C(C)=C/CC.C=S | 24.7 ± 0.7 | 41.1 ± 0.7 |  |
| CCC(SC)C1=C(C)CC1 | 6.8 ± 0.7 | 43.4 ± 0.7 | ring closure (ring of 4) |
| C=C(C)/C(C)=C\CC.C=S | 26.9 ± 0.7 | 44.4 ± 0.7 |  |
| C=C1C(CC)[S+]([CH2-])C1(C)C | 41.8 ± 0.7 | 56.7 ± 0.7 |  |
| C=C1C(CC)SCC1(C)C | -18.7 ± 0.7 | 89.6 ± 0.7 |  |
| C=C1[C@H](C)C[C@@H](C)[C@@H]1SC | -15.7 ± 0.7 | 99.7 ± 0.7 |  |

Start: C=C(CS)NC(C)N

| product | reaction energy (kcal/mol) | barrier (kcal/mol) | kind |
|---|---|---|---|
| C[C@H](N)N[C@@]1(C)CS1 | -0.5 ± 0.6 | 36.1 ± 0.6 |  |
| CC(=N)CS.CC=N | 12.7 ± 0.6 | 45.8 ± 0.6 |  |
| C=C(CS)/N=C/C.N | 13.2 ± 0.6 | 48.9 ± 0.6 | loss of ammonia |
| C=C(N)CS.CC=N | 15.3 ± 0.6 | 63.0 ± 0.6 |  |
| C/C(CS)=N/C(C)N | -2.5 ± 0.6 | 64.8 ± 0.6 | [1,3] hydrogen shift |
| C=CNC(=C)CS.N | 17.2 ± 0.6 | 74.7 ± 0.6 | loss of ammonia |
| C=CNC(C)N.C=S | 29.4 ± 0.6 | 112.6 ± 0.6 |  |